Calculated reactions, lowest barriers found (electronic energies, gas phase; relative to separate molecules; products apart, ions in contact; closed-shell steps only)

# N=C1C=C1Cl.S=CC1NS1

| product | barrier (kJ/mol) | reaction energy (kJ/mol) |
|---|---|---|
| N=C1[C@H](Cl)[C@H]1N1S[C@@H]1C=S | 134 ± 3 | -113 ± 3 |
| NC1=C(Cl)[C@H]1[C@@]1(C=S)NS1 | 251 ± 3 | -117 ± 3 |

# CC(C)C#N.c1ccoc1

| product | barrier (kJ/mol) | reaction energy (kJ/mol) |
|---|---|---|
| CC(C)C1=N[C@H]2C=C[C@@H]1O2 | 145 ± 3 | 65 ± 3 |
| CC(C)=C=NC1CC=CO1 | 222 ± 3 | 87 ± 3 |
| C[C@H](C#N)C[C@@H]1C=CCO1 | 280 ± 3 | -17 ± 3 |
| CC(C)C(=N)C1[C]OC=C1 | 353 ± 3 | 222 ± 3 |
| CC(C)C(=N)C1C=C=CO1 | 382 ± 3 | 273 ± 3 |

# N#CC1CCC1.NN

| product | barrier (kJ/mol) | reaction energy (kJ/mol) |
|---|---|---|
| N=C(NN)C1CCC1 | 233 ± 2 | -65 ± 2 |
| N#CCCCCNN | 281 ± 9 | -105 ± 2 |

# C#N.CCO

| product | barrier (kJ/mol) | reaction energy (kJ/mol) |
|---|---|---|
| CCOC=N | 225 ± 2 | -62 ± 2 |
| CC/N=C\O | 322 ± 2 | -61 ± 2 |
| CC(O)C=N | 389 ± 2 | -56 ± 2 |

# N#CCO.c1cc[nH]c1

| product | barrier (kJ/mol) | reaction energy (kJ/mol) |
|---|---|---|
| OCC1=N[C@H]2C=C[C@@H]1N2 | 141 ± 3 | 76 ± 3 |
| N=C(CO)C1C=CN=C1 | 194 ± 3 | 23 ± 3 |
| N#CCOC1CC=CN1 | 203 ± 3 | 12 ± 3 |
| OC=C=NC1CC=CN1 | 226 ± 3 | 123 ± 3 |
| OC=C=NC1C=CNC1 | 230 ± 3 | 137 ± 3 |
| N=C(CO)n1cccc1 | 253 ± 3 | -55 ± 3 |
| OC/C=N/C1C=CN=C1 | 276 ± 3 | 64 ± 3 |

# C=CC(=C)C.N#Cc1ccc(N)cc1

| product | barrier (kJ/mol) | reaction energy (kJ/mol) |
|---|---|---|
| CC1=CC[C@H]2C(N)=CC=C(C#N)[C@H]2C1 | 145 ± 4 | -59 ± 4 |
| C=CC(=C)C/N=C/c1ccc(N)cc1 | 199 ± 4 | 2 ± 4 |
| C=C[C@]1(C)CN=C=C2C=CC(N)=C[C@@H]21 | 249 ± 4 | 209 ± 4 |

# C#CNN1CC1C#C

| product | barrier (kJ/mol) | reaction energy (kJ/mol) |
|---|---|---|
| C#C/N=N/CC=C=C | 124 ± 3 | -74 ± 2 |
| C#C/N=N\CC=C=C | 133 ± 3 | -57 ± 2 |
| C#CC1C=N1.C=C=N | 141 ± 2 | -49 ± 2 |
| C#CC1=NC1.C=C=N | 145 ± 2 | -56 ± 2 |
| C#C/C=N/CC=C=N | 201 ± 3 | -219 ± 2 |
| C#CC(C=C=N)N=C | 208 ± 2 | -205 ± 2 |

# C=[N+](C)CSC

| product | barrier (kJ/mol) | reaction energy (kJ/mol) |
|---|---|---|
| CN1C[S+](C)C1 | 136 ± 2 | 98 ± 2 |
| C=S.C=[N+](C)C | 168 ± 2 | 80 ± 2 |
| C=NC[S+](C)C | 262 ± 2 | 37 ± 2 |
| C[NH+]1CCSC1 | 333 ± 2 | -57 ± 2 |

# CCC(O)(CC)N(P)C(N)N

| product | barrier (kJ/mol) | reaction energy (kJ/mol) |
|---|---|---|
| CCC(=O)CC.NC(N)NP | 190 ± 3 | 7 ± 3 |
| CCC(O)(CC)N(P)C=N.N | 226 ± 3 | 14 ± 3 |
| CC.CCC(=O)N(P)C(N)N | 344 ± 3 | -35 ± 3 |

# O=C=NC1=C2CN2O1

| product | barrier (kJ/mol) | reaction energy (kJ/mol) |
|---|---|---|
| O=C=NC(=O)C1=NC1 | 17 ± 2 | -343 ± 2 |
| O=C1N=C2ON3CC123 | 84 ± 2 | 74 ± 2 |

# F.N#CCC(=O)O

| product | barrier (kJ/mol) | reaction energy (kJ/mol) |
|---|---|---|
| N#CCC(O)(O)F | 143 ± 2 | -10 ± 2 |
| N=C(F)CC(=O)O | 198 ± 2 | -24 ± 2 |

# CNC.N#Cc1ccc(N)cc1

| product | barrier (kJ/mol) | reaction energy (kJ/mol) |
|---|---|---|
| CN(C)C(=N)c1ccc(N)cc1 | 197 ± 4 | -55 ± 4 |
| CN(C)[C@H]1C=C(N)C=C[C@@H]1C#N | 236 ± 4 | 76 ± 4 |
| CN(C)C1C=C(N)C=CC1=C=N | 261 ± 4 | 154 ± 4 |